Easiest reactions found, calculated (electronic energies, gas phase; products apart; from a machine-learned potential, ±0.6 kcal/mol)

Start: C=C1CC(PC)C1=C

| product | reaction energy (kcal/mol) | barrier (kcal/mol) | kind |
|---|---|---|---|
| C=C1CC=C1C.C=P | +29.8 | 43.0 |  |
| CPC1CC2=C1CC2 | +40.8 | 69.7 | ring closure (ring of 4) |

* * *

Start: N[C@]12CO[C@H]1C2

| product | reaction energy (kcal/mol) | barrier (kcal/mol) | kind |
|---|---|---|---|
| C=C(N)CC=O | -38.6 | 38.3 |  |